Calculated reaction path (gas phase, no zero-point energy; machine-learned potential, ±0.5 kcal/mol)

CC(=O)/C(C)=C(\C)C(C)O → C=C(O)/C(C)=C(\C)C(C)O ([1,3] hydrogen shift)

24
reactant, positions in Å
C 2.6 1.6 -0.6
C 1.2 1.5 -0.8
O 0.5 2.4 -1.3
C 0.5 0.2 -0.3
C 1.3 -1.0 -0.6
C -0.7 0.2 0.3
C -1.5 1.5 0.6
C -1.4 -1.0 0.8
C -2.1 -1.8 -0.3
O -0.5 -2.0 1.4
H 3.2 1.0 -1.3
H 2.9 1.3 0.4
H 2.9 2.7 -0.7
H 2.2 -1.0 -0.0
H 1.7 -1.0 -1.7
H 0.8 -1.9 -0.5
H -1.0 2.4 0.3
H -1.7 1.5 1.6
H -2.5 1.4 0.0
H -2.1 -0.7 1.5
H -1.3 -2.1 -1.1
H -2.8 -1.1 -0.8
H -2.6 -2.6 0.0
H -0.0 -1.5 2.1

24
transition state, 66 kcal/mol above the reactant
C 2.7 1.6 -0.6
C 1.3 1.3 -0.7
O 0.7 2.4 -1.2
C 0.6 0.1 -0.3
C 1.4 -1.1 -0.5
C -0.6 0.2 0.3
C -1.4 1.5 0.5
C -1.4 -1.0 0.8
C -2.1 -1.7 -0.3
O -0.6 -2.0 1.5
H 3.2 1.7 -1.6
H 3.4 1.1 0.1
H 1.9 2.8 -1.0
H 2.3 -1.2 0.1
H 1.7 -1.2 -1.5
H 0.8 -2.0 -0.3
H -0.9 2.4 0.2
H -1.7 1.6 1.6
H -2.3 1.4 -0.0
H -2.2 -0.6 1.5
H -1.4 -2.1 -1.0
H -2.8 -1.0 -0.9
H -2.7 -2.5 0.1
H -0.2 -1.5 2.2

24
product, 11 kcal/mol relative to the reactant
C 2.1 2.0 0.0
C 1.4 1.2 -0.8
O 1.5 1.3 -2.2
C 0.6 0.0 -0.4
C 1.1 -1.3 -1.1
C -0.4 0.1 0.4
C -1.0 1.4 0.9
C -1.2 -1.1 0.9
C -2.2 -1.5 -0.1
O -0.4 -2.2 1.3
H 2.7 2.9 -0.3
H 2.0 1.9 1.1
H 2.1 2.1 -2.4
H 2.2 -1.4 -0.8
H 1.1 -1.1 -2.2
H 0.5 -2.1 -0.8
H -0.6 2.3 0.4
H -0.8 1.6 2.0
H -2.0 1.4 0.8
H -1.8 -0.7 1.8
H -1.7 -1.9 -1.0
H -2.9 -0.7 -0.4
H -2.8 -2.3 0.3
H 0.3 -1.9 1.8

Changing bonds at start, saddle and product (Å; atoms numbered as listed): C1–H13 1.09, 1.48, 2.42; O3–H13 2.49, 1.27, 0.96